Computed barriers and reaction energies (electronic energies, gas phase; relative to separate molecules; products apart, ions in contact; ±0.7 kcal/mol)

C1=[N:2][BH:1]1.N#C[SiH:3]([OH:4])[F:5] → N#C[SiH:3]1[N:2]=C[BH-:1]([F:5])[OH+:4]1 (two become one): broken B1–N2, Si3–F5; formed B1–O4, B1–F5, N2–Si3; Ea = 20.1 kcal/mol; energy change -26.7 kcal/mol

C1=[N:2][BH:1]1.N#C[SiH](F)[OH:3] → N#C[SiH](F)[O:3][BH:1]C=[NH:2] (two become one): broken B1–N2, O3–H4; formed B1–O3, N2–H4; Ea = 21.4 kcal/mol; energy change -47.0 kcal/mol

N#C[SiH](F)[OH:3].N1=[CH:2][BH:1]1 → N#C[SiH](F)[O:3][BH:1]N=[CH2:2] (two become one): broken B1–C2, O3–H4; formed B1–O3, C2–H4; Ea = 24.5 kcal/mol; energy change -67.2 kcal/mol

B1[CH:1]=[N:2]1.N#C[SiH](F)[OH:3] → N#C[Si@@H](F)[O:3][C@@H:1]1B[NH:2]1 (addition): broken O3–H4; formed C1–O3, N2–H4; Ea = 29.5 kcal/mol; energy change -16.3 kcal/mol

C1=N[BH:1]1.O[SiH](F)[C:3]#[N:2] → O[SiH](F)/[CH:3]=[N:2]/[B:1]1C=N1 (addition): broken B1–H4; formed B1–N2, H4–C3; Ea = 35.5 kcal/mol; energy change -14.2 kcal/mol

B1[CH:1]=[N:2]1.N#C[SiH:3](O)F → N#C[Si:3](O)(F)[N:2]1B[CH2:1]1 (addition): broken Si3–H4; formed C1–H4, N2–Si3; Ea = 38.9 kcal/mol; energy change -52.6 kcal/mol

CC[C:1](CC(N)=O)(C[NH2:3])[Br:2] → CC[C:1]1(CC(N)=O)C[NH2+:3]1.[Br-:2] (loss of bromide): broken C1–Br2; formed C1–N3; Ea = 32.1 kcal/mol; energy change 21.5 kcal/mol

C[CH2:1][C:2](CN)(CC(N)=O)[Br:3] → C/[CH:1]=[C:2](/CN)CC(N)=O.[BrH:3] (loss of hydrogen bromide): broken C1–H4, C2–Br3; formed Br3–H4; Ea = 40.5 kcal/mol; energy change 23.8 kcal/mol

CC[C:1](CC(N)=O)([Br:2])[CH2:3]N → CC/[C:1](CC(N)=O)=[CH:3]\N.[BrH:2] (loss of hydrogen bromide): broken C1–Br2, C3–H4; formed Br2–H4; Ea = 43.3 kcal/mol; energy change 19.0 kcal/mol

CCC(Br)(CN)[CH2:1]C(N)=[O:2] → CCC(Br)(CN)/[CH:1]=C(\N)[OH:2] ([1,3] hydrogen shift): broken C1–H3; formed O2–H3; Ea = 62.8 kcal/mol; energy change 23.5 kcal/mol

CCC(Br)(CN)[CH2:1][C:2](=O)[NH2:3] → CCC(Br)(CN)[CH:1]=[C:2]=O.[NH3:3] (loss of ammonia): broken C1–H4, C2–N3; formed N3–H4; Ea = 81.9 kcal/mol; energy change 40.4 kcal/mol

CC[C:1](Br)(CC(N)=O)[CH2:2][NH2:3] → CC[CH:1](Br)CC(N)=O.[CH2:2]=[NH:3] (fragmentation): broken C1–C2, N3–H4; formed C1–H4; Ea = 108.0 kcal/mol; energy change 26.1 kcal/mol

C[C:1](O)([OH:2])[C:3](=O)C(CO)=[S:4] → C[C:1](O)=[O:2].O=[C:3]=C(CO)[SH:4] (loss of acetic acid): broken C1–C3, O2–H5; formed S4–H5; Ea = 31.9 kcal/mol; energy change 2.2 kcal/mol

C[C:1](C(=O)C(=S)CO)([OH:2])[OH:3] → C[C:1](C(=O)C(=S)CO)=[O:2].[OH2:3] (loss of water): broken C1–O3, O2–H4; formed O3–H4; Ea = 41.4 kcal/mol; energy change 10.8 kcal/mol

CC(O)(O)C(=[O:1])[C:2](=S)[CH2:3][OH:4] → CC(O)(O)C([OH:1])=[C:2]=S.[CH2:3]=[O:4] (loss of formaldehyde): broken C2–C3, O4–H5; formed O1–H5; Ea = 50.2 kcal/mol; energy change 37.7 kcal/mol

CC(O)(O)[C:1](C(=S)C[OH:3])=[O:2] → CC(O)(O)[C:1]1([OH:2])C(=S)C[O:3]1 (rearrangement): broken O3–H4; formed C1–O3, O2–H4; Ea = 52.7 kcal/mol; energy change 9.5 kcal/mol

CC(O)(O)C(=O)C(=[S:1])[CH2:2]O → CC(O)(O)C(=O)/C([SH:1])=[CH:2]\O ([1,3] hydrogen shift): broken C2–H3; formed S1–H3; Ea = 60.2 kcal/mol; energy change -10.9 kcal/mol

CC[C@H]1C[CH2:1]C(=[S:2])O[C@H]1NBr → CC[C@H]1C[CH:1]=C([SH:2])O[C@H]1NBr ([1,3] hydrogen shift): broken C1–H3; formed S2–H3; Ea = 54.0 kcal/mol; energy change 5.8 kcal/mol

CC[C@H]1C[CH2:1][C:2](=S)[O:3][C@H]1NBr → CC[C@@H](C[CH:1]=[C:2]=S)[C@H](NBr)[OH:3] (rearrangement): broken C1–H4, C2–O3; formed O3–H4; Ea = 82.9 kcal/mol; energy change 21.3 kcal/mol